Isomers, calculated energies in kcal/mol (gas phase, electronic energies; best shapes found; ±0.6 kcal/mol)

C=C(OCC)B(C)O < CCOC1(C)OB1C < C=[B-](O)/C(C)=[O+]\CC
0, 25, 40